Computed reactions, easiest found (gas phase, electronic energies; products apart; from a machine-learned potential, ±0.8 kcal/mol)

reactant: CN(C)C(O)(C#N)C[Si](C)(C)C
product: CNC.C[Si](C)(C)CC(=O)C#N
barrier: 35.5 kcal/mol
reaction energy: 11.7 kcal/mol

reactant: CN(C)C(O)(C#N)C[Si](C)(C)C
product: CC1=N[Si](C)(C)CC1(O)N(C)C
barrier: 84.0 kcal/mol
reaction energy: -13.5 kcal/mol